Loss of carbon monoxide, calculated (gas phase, electronic energies; products apart; closed-shell steps only; machine-learned potential, ±3 kJ/mol)

(barrier, reaction energy; kJ/mol)
- O=CC/N=C/CO → C/N=C/CO.[C-]#[O+]: 338, -7
- C[C@]1(Br)OC(=O)C[C@@]1(C)C=O → C[C@H]1CC(=O)O[C@]1(C)Br.[C-]#[O+]: 332, -7
- C=N/C(=N\C)C(=O)F → C=N/C(F)=N\C.[C-]#[O+]: 276, 38
- CCC(S)(CC=O)C(=O)Cl → CCC(C)(S)C(=O)Cl.[C-]#[O+]: 356, -9
- COC(=O)C/N=C/C=O → [C-]#[O+].[CH]NCC(=O)OC: 258, 152
- CB1OCCC=C1C(=O)Cl → CB1OCCC=C1Cl.[C-]#[O+]: 282, 53